Calculated reactions, lowest barriers found (gas phase, electronic energies; products apart; from a machine-learned potential)

C1N=C2CB2N1

| product | barrier (kcal/mol) | reaction energy (kcal/mol) |
|---|---|---|
| C=C1B=[NH+]C[N-]1 | 12 ± 2 | -15 ± 2 |

CC=C=C1N=C(F)CC1=O

| product | barrier (kcal/mol) | reaction energy (kcal/mol) |
|---|---|---|
| CC#CC1=C(O)CC(F)=N1 | 45 ± 1 | 8 ± 1 |
| Cc1cc2c(o1)CC(F)=N2 | 57 ± 1 | -14 ± 1 |
| CC=C=C=N/C(F)=C\C=O | 76 ± 1 | 32 ± 1 |
| C/C=C\C1=NC(F)=CC1=O | 77 ± 1 | -7 ± 1 |
| C=CC1=C2C(=O)CC(F)N12 | 88 ± 1 | 52 ± 1 |
| CC=C=C1N=C=CC1=O.F | 98 ± 1 | 76 ± 1 |